Isomers, calculated energies in kcal/mol (gas phase, no zero-point energy; best shapes found; from a machine-learned potential, ±0.6 kcal/mol)

OC(O)N1CCOC1F < O[C@@H]1CCO[C@H](F)N1O < O=CCCOC(F)NO
0.0, 32.3, 47.1